Calculated reaction energies (gas phase, no zero-point energy; reactants and products apart; closed-shell steps only; from a machine-learned potential)

From NCC1(O)CCN=NS1
→ N#N.NCC1(O)CCS1: ΔE -182 ± 3 kJ/mol
→ [N-]=[N+]=CCC(O)(S)CN: ΔE 27 ± 3 kJ/mol
→ NCC(=O)CC/N=N\S: ΔE 33 ± 3 kJ/mol
→ C=C(O)CN.C=NN=S: ΔE 219 ± 3 kJ/mol
→ NCC1=CCN=NS1.O: ΔE 42 ± 3 kJ/mol
→ OC12CCNN(NC1)S2: ΔE 90 ± 3 kJ/mol

* * *

From Cc1ccc(CC(=O)/N=C/C2CO2)cc1
→ Cc1ccc(C/C(O)=N/[C@@H]2[C@H]3O[C@@H]23)cc1: ΔE 176 ± 4 kJ/mol

* * *

From O=C(CC(F)F)/N=C\O
→ O=C/N=C(\O)CC(F)F: ΔE 3 ± 3 kJ/mol
→ F.O=C(/C=C\F)/N=C\O: ΔE 91 ± 3 kJ/mol
→ O/C=N\C(O)=C/C(F)F: ΔE 76 ± 3 kJ/mol
→ O/C=N\C(O)=C\C(F)F: ΔE 74 ± 3 kJ/mol
→ C=C(F)F.O=C=NCO: ΔE 141 ± 3 kJ/mol

* * *

From C#CCc1ccc([SiH3])cc1
→ [SiH3]C1=CC2C=CC=C2C=C1: ΔE -15 ± 3 kJ/mol
→ [SiH3]C1=C[C@@H]2[C@@]34C[C@@]23[C@H]2[C@@H]1[C@H]24: ΔE 258 ± 3 kJ/mol

* * *

From C[Si](C)(C)c1cccc([SiH3])c1
→ C[Si](C)(C)C1=CC(=[SiH2])CC=C1: ΔE 200 ± 3 kJ/mol
→ C[Si](C)(C)C1([SiH3])C=C=CC=C1: ΔE 298 ± 3 kJ/mol

* * *

From C=COC.O=Cc1ccccc1
→ CO[C@@H]1C[C@@H]2C=C[C@H]1C=C2C=O: ΔE 10 ± 2 kJ/mol
→ CO[C@@H]1C[C@@H]2C=C[C@H]1C(C=O)=C2: ΔE 7 ± 2 kJ/mol
→ CO[C@@H]1C[C@]2(C=O)C=C[C@H]1C=C2: ΔE 33 ± 2 kJ/mol
→ CO[C@@H]1COC=C2C=CC=C[C@@H]21: ΔE 36 ± 2 kJ/mol
→ CO/C=C/C1C=CCC(C=O)=C1: ΔE 43 ± 2 kJ/mol
→ C=C(OC)C1(C=O)C=CCC=C1: ΔE 57 ± 2 kJ/mol
→ CO/C=C\C1(C=O)C=CCC=C1: ΔE 74 ± 2 kJ/mol